Calculated barriers (electronic energies, gas phase; relative to separate molecules; machine-learned potential, ±0.6 kcal/mol)

From C=C=C(F)CC(C)O
  C=CC(=C)F.CC=O   barrier 39.2 kcal/mol
  CC1=C(F)CC(C)O1   barrier 60.0 kcal/mol
  C=C=C=CC(C)O.F   barrier 71.1 kcal/mol
  C=C=C(F)CC=C.O   barrier 71.7 kcal/mol
  CC1CC(F)=CCO1   barrier 76.1 kcal/mol
  C=C=C(C)F.CC=O   barrier 90.6 kcal/mol
  C.C=C=C(F)CC=O   barrier 92.7 kcal/mol


From O=C(S)C(F)SCCNO
  ONCCSC(F)C(O)=S   barrier 32.8 kcal/mol
  O/C(S)=C/F.ONCC=S   barrier 55.5 kcal/mol
  N=CCSC(F)C(=O)S.O   barrier 64.5 kcal/mol
  O=C=C(F)SCCNO.S   barrier 70.9 kcal/mol
  O=C=S.ONCCSCF   barrier 75.9 kcal/mol
  O=C(S)C(F)SCNCO   barrier 87.2 kcal/mol


From N=CCOCS.SC1=C(Cl)SC1
  NC(COCS)SC1=C(Cl)SC1   barrier 15.9 kcal/mol


From CN=C=C(C)C[SiH3]
  C/N=C/C1(C)C[SiH2]1   barrier 45.5 kcal/mol
  CC1=[C-][NH+](C)[SiH2]C1   barrier 52.9 kcal/mol